Partners for O=S=O: lowest calculated barriers found (gas phase, electronic energies; relative to separate molecules; closed-shell steps only; ±0.5 kcal/mol)

barrier and reaction energy in kcal/mol
hydrogen fluoride → O=S(O)F   30   0
diazomethane → O=S1N=NCO1   15   -4
hydrogen chloride → O=S(O)Cl   27   3
methylamine → CNS(=O)O   24   2
formonitrile oxide → O=S1OC=NO1   11   -22
aniline → N=C1C=CC=CC1S(=O)O   27   26
pyrrole → O=S(O)C1C=CC=N1   30   18
trimethylphosphine → CP(C)OS(C)=O   75   -4
cyclopentadiene → O=S1OC2C=CC1C2   17   6
borane → BO[SH]=O   -1   -26